Computed reactions and barriers (gas phase, electronic energies; reactants and products apart)

C1NC([CH:2]=[O:1])S1.S=C[C:4]#C[NH2:3]>>S=C[C:4](=C=[NH:3])[C@@H:2]([C@@H]1NCS1)[OH:1]
broken N3–H5; formed O1–H5, C2–C4
energy change -32.4 ± 0.8 kcal/mol   barrier 15.7 ± 0.8 kcal/mol

C[C:1]12C=C(OC1=O)[O:2][C:3]2=O>>C[C:1]1=CC(=[O:2])OC1=O.[O+]#[C-:3]
broken C1–C3, O2–C3
energy change -88.7 ± 2.0 kcal/mol   barrier 5.1 ± 2.0 kcal/mol

O=C1O[C:4]2=[CH:3][C:2]1([CH3:1])C(=O)O2>>O=C1O[C@@:4]23OC(=O)[C@:2]12[CH2:1][CH2:3]3
broken C1–H5, C2–C3; formed C1–C3, C2–C4, C3–H5
energy change -27.5 ± 2.1 kcal/mol   barrier 48.2 ± 2.0 kcal/mol

CN[C@@]1(C)CN[C@@H:1]([NH2:2])[O:3]C1>>CNC(C)(CN[CH:1]=[NH:2])C[OH:3]
broken C1–O3, N2–H4; formed O3–H4
energy change 5.6 ± 0.7 kcal/mol   barrier 48.8 ± 0.7 kcal/mol

CN[C@]1(C)CO[C@H:2]([NH2:3])[NH:1]C1>>CNC1(C)CO[CH:2]=[N:1]C1.[NH3:3]
broken N1–H4, C2–N3; formed N3–H4
energy change 12.5 ± 0.7 kcal/mol   barrier 61.2 ± 0.7 kcal/mol

CN[C@]1(C)CO[C@H:2]([NH2:3])[NH:1]C1>>CNC(C)(CO[CH:2]=[NH:3])C[NH2:1]
broken N1–C2, N3–H4; formed N1–H4
energy change 9.8 ± 0.7 kcal/mol   barrier 75.7 ± 0.7 kcal/mol

C[NH:1][C@@:2]1(C)CN[C@@H](N)O[CH2:3]1>>C/[N:1]=[C:2](\C)CNC(N)O[CH3:3]
broken N1–H4, C2–C3; formed C3–H4
energy change 18.1 ± 0.7 kcal/mol   barrier 108.4 ± 0.7 kcal/mol

CS[C@H](C)N(PS)[C@H:1]([F:2])[SH:3]>>CSC(C)N(PS)[CH:1]=[S:3].[FH:2]
broken C1–F2, S3–H4; formed F2–H4
energy change -1.5 ± 0.7 kcal/mol   barrier 30.0 ± 0.7 kcal/mol

CS[C@H](C)[N:1](P[SH:2])[C@H](F)S>>CSC(C)[NH+:1](P[S-:2])C(F)S
broken S2–H3; formed N1–H3
energy change 14.8 ± 0.7 kcal/mol   barrier 35.0 ± 0.7 kcal/mol

CS[C@H](C)[N:1](PS)[C@H](F)[SH:2]>>CSC(C)[NH+:1](PS)C(F)[S-:2]
broken S2–H3; formed N1–H3
energy change 16.3 ± 0.7 kcal/mol   barrier 35.4 ± 0.7 kcal/mol

C[C@H](N([C@H](F)S)[PH:3]S)[S:2][CH3:1]>>C[C@@H]1N([C@H](F)S)[P:3](S)[S:2]1.[CH4:1]
broken C1–S2, P3–H4; formed C1–H4, S2–P3
energy change -5.5 ± 0.7 kcal/mol   barrier 77.4 ± 2.1 kcal/mol

C[C@@H:3]([S:2][CH3:1])[N:4](PS)[C@H](F)S>>C[CH:3]=[S:2].FC(S)[N:4](PS)[CH3:1]
broken C1–S2, C3–N4; formed C1–N4
energy change 20.4 ± 0.7 kcal/mol   barrier 78.3 ± 0.7 kcal/mol

C=[C:1]=C(NC)C(C)=[C:2]=N>>C=[C:1]1C(NC)=C(C)[C:2]1=N
formed C1–C2
energy change -24.1 ± 0.6 kcal/mol   barrier 17.9 ± 0.7 kcal/mol

CNC(=[C:2]=[CH2:1])[C:3](C)=C=[NH:4]>>CNC1=[C:2]([CH3:1])[C:3]1(C)C#[N:4]
broken N4–H5; formed C1–H5, C2–C3
energy change -13.6 ± 0.6 kcal/mol   barrier 35.4 ± 0.7 kcal/mol

CC[CH:1](C=[O:2])O[C:3](C)=[O:4]>>CC[C:1]1=C[O:2][C:3](C)([OH:4])O1
broken C1–H5; formed O2–C3, O4–H5
energy change 11.8 ± 0.4 kcal/mol   barrier 46.5 ± 0.4 kcal/mol

CCC(OC([CH3:3])=[O:4])[CH:1]=[O:2]>>CC[C@@H]1OC(=[CH2:3])[O:4][C@@H:1]1[OH:2]
broken C3–H5; formed C1–O4, O2–H5
energy change 17.6 ± 0.4 kcal/mol   barrier 55.6 ± 0.4 kcal/mol

CC[CH:1]([CH:2]=O)[O:3]C(C)=[O:4]>>CC(=[O:3])[OH:4].CC[CH:1]=[C:2]=O
broken C1–O3, C2–H5; formed O4–H5
energy change 14.4 ± 0.4 kcal/mol   barrier 71.8 ± 0.4 kcal/mol

CCC(C=O)OC([CH3:1])=[O:2]>>CCC(C=O)OC(=[CH2:1])[OH:2]
broken C1–H3; formed O2–H3
energy change 27.4 ± 0.4 kcal/mol   barrier 75.1 ± 0.4 kcal/mol

CCC(C=O)[O:1][C:2](=O)[CH3:3]>>CCC(C=O)[OH:1].O=[C:2]=[CH2:3]
broken O1–C2, C3–H4; formed O1–H4
energy change 37.3 ± 0.4 kcal/mol   barrier 75.2 ± 0.4 kcal/mol

CC[CH:1](C=O)[O:2][C:3](C)=[O:4]>>CC[C:1](C=O)=[O:2].C[C:3][OH:4]
broken C1–H5, O2–C3; formed O4–H5
energy change 79.7 ± 0.4 kcal/mol   barrier 99.3 ± 0.4 kcal/mol

N#C[C@@]1(F)S[S:1][C@H:2]1[NH2:3]>>N#CC(F)(S[SH:1])[CH:2]=[NH:3]
broken S1–C2, N3–H4; formed S1–H4
energy change 5.3 ± 0.6 kcal/mol   barrier 32.5 ± 2.1 kcal/mol

N[C:1]#CC1=C(C#[C:2]O)CC1>>N[C:1]1=C=C2CCC2=C=[C:2]1O
formed C1–C2
energy change 2.2 ± 2.1 kcal/mol   barrier 24.8 ± 0.7 kcal/mol